Easiest reactions found, calculated (gas phase, no zero-point energy; reactants and products apart; closed-shell steps only; from a machine-learned potential)

{"reactant": "C=C(S)N1CN=NC1C(C)C", "reactions_kcal_mol": [{"product": "C=C([S-])[NH+]1CN=NC1C(C)C", "barrier": 30.3, "reaction_energy": 15.6, "error": 0.8, "type": "[1,3] hydrogen shift"}, {"product": "CC(=S)N1CN=NC1C(C)C", "barrier": 39.7, "reaction_energy": -19.7, "error": 0.8, "type": "[1,3] hydrogen shift"}, {"product": "C=C([S-])N1C[NH+]=NC1C(C)C", "barrier": 40.4, "reaction_energy": 31.8, "error": 0.8, "type": "[1,5] hydrogen shift"}, {"product": "CC(C)=C/N=N\\C/N=C(\\C)S", "barrier": 54.6, "reaction_energy": 14.0, "error": 0.8}, {"product": "C=C(S)N1C=[NH+][N-]C1C(C)C", "barrier": 60.5, "reaction_energy": 19.8, "error": 0.8, "type": "[1,2] hydrogen shift"}, {"product": "CC(C)/C=N/N1CN=C(S)C1", "barrier": 60.5, "reaction_energy": -5.8, "error": 0.8, "type": "[3,3] sigmatropic shift"}, {"product": "C=C(S)N1C=NNC1.C=CC", "barrier": 60.5, "reaction_energy": 22.1, "error": 0.8, "type": "loss of propene"}, {"product": "C=C(S)N1CN=[NH+][C-]1C(C)C", "barrier": 61.0, "reaction_energy": 22.9, "error": 0.8, "type": "[1,2] hydrogen shift"}, {"product": "C#[N+][N-]C(NC(=C)S)C(C)C", "barrier": 74.0, "reaction_energy": 34.9, "error": 0.8}, {"product": "CC(C)C1=NN2CC(S)N1C2", "barrier": 74.4, "reaction_energy": 0.3, "error": 0.8}]}

---

{"reactant": "C[C@@H](Cl)[C@H](N)C(=O)N=O", "reactions_kcal_mol": [{"product": "CC(Cl)C=N.O=C=NO", "barrier": 26.4, "reaction_energy": 6.2, "error": 2.1}, {"product": "CC(Cl)/C(N)=C(/[O-])[NH+]=O", "barrier": 45.2, "reaction_energy": -6.1, "error": 2.1, "type": "[1,3] hydrogen shift"}, {"product": "C=CCl.N/C=C(\\O)N=O", "barrier": 54.9, "reaction_energy": 14.3, "error": 2.1}, {"product": "C=CC(N)C(=O)N=O.Cl", "barrier": 58.6, "reaction_energy": 22.1, "error": 2.1, "type": "loss of hydrogen chloride"}, {"product": "CC(C=N)C(=O)N=O.Cl", "barrier": 59.4, "reaction_energy": 15.2, "error": 2.1, "type": "loss of hydrogen chloride"}, {"product": "CC(Cl)/C(N)=C(\\O)N=O", "barrier": 67.0, "reaction_energy": -8.6, "error": 2.1, "type": "[1,3] hydrogen shift"}]}

---

{"reactant": "C=C=CS.NC1=CC(F)N1", "reactions_kcal_mol": [{"product": "C=C=CS.N=C1CC(F)N1", "barrier": 12.4, "reaction_energy": -15.8, "error": 0.7}, {"product": "C=C1[C@@H](S)[C@@H]2[C@@H](F)N[C@]12N", "barrier": 33.5, "reaction_energy": -36.1, "error": 0.7, "type": "[2+2] cycloaddition"}, {"product": "NC1(C/C=C/S)C=C(F)N1", "barrier": 44.5, "reaction_energy": -33.7, "error": 0.8, "type": "addition"}]}

---

{"reactant": "CC1(C)CCOC1O", "reactions_kcal_mol": [{"product": "CC(C)(C=O)CCO", "barrier": 42.7, "reaction_energy": 7.5, "error": 0.3}, {"product": "CC(C)CCOC=O", "barrier": 83.9, "reaction_energy": -3.2, "error": 0.3}, {"product": "C=CC(C)(C)C(O)O", "barrier": 85.9, "reaction_energy": 9.0, "error": 0.3}, {"product": "CCC(C)(C)C(=O)O", "barrier": 88.5, "reaction_energy": -18.5, "error": 2.0}, {"product": "CCOC(=O)C(C)C", "barrier": 97.3, "reaction_energy": -9.9, "error": 0.3}, {"product": "C[C@@]1(CCO)C[C@@H]1O", "barrier": 103.1, "reaction_energy": 24.1, "error": 2.0}]}

---

{"reactant": "CC(C)C(C)F.O=NC=C=NO", "reactions_kcal_mol": [{"product": "C[C@H](CC(/C=N\\O)=N\\O)[C@@H](C)F", "barrier": 34.4, "reaction_energy": -56.4, "error": 0.9, "type": "addition"}, {"product": "CC(C)[C@@H](F)C[C@@H]1C=NON1O", "barrier": 61.6, "reaction_energy": -31.9, "error": 2.2}]}

---

{"reactant": "CN[C@@]1(C)CC[C@]1(S)Cl", "reactions_kcal_mol": [{"product": "C/N=C(\\C)CCC(S)Cl", "barrier": 59.8, "reaction_energy": -6.3, "error": 0.7}, {"product": "CCC(C)(NC)C(=S)Cl", "barrier": 68.2, "reaction_energy": -3.6, "error": 0.6}]}

---

{"reactant": "CCN1[C@@H]2C[C@@H]2C[C@@H]1F", "reactions_kcal_mol": [{"product": "CCN1C=C(C)CC1F", "barrier": 67.4, "reaction_energy": -11.3, "error": 0.6}, {"product": "C=C1CC(F)N(CC)C1", "barrier": 68.1, "reaction_energy": -7.3, "error": 0.7}, {"product": "CCN1C(C)=CCC1F", "barrier": 70.4, "reaction_energy": -12.4, "error": 2.1}]}

---

{"reactant": "CC(F)C1(C)COC1", "reactions_kcal_mol": [{"product": "C=C(C)C(C)F.C=O", "barrier": 67.8, "reaction_energy": 9.5, "error": 0.6, "type": "retro-[2+2] cycloaddition"}]}